Easiest reactions found, calculated (gas phase, no zero-point energy; reactants and products apart; ±0.5 kcal/mol)

Reactant: C=CCCCl.O
Product: CC(O)CCCl
Reaction energy: -16 kcal/mol
Barrier: 54 kcal/mol

Reactant: C=CCCCl.O
Product: C=CCCO.Cl
Reaction energy: 6 kcal/mol
Barrier: 59 kcal/mol

Reactant: C=CCCCl.O
Product: OCCCCCl
Reaction energy: -12 kcal/mol
Barrier: 59 kcal/mol


Reactant: O.O=[N+]([O-])CCl
Product: O.[O-]/[N+](O)=C\Cl
Reaction energy: 13 kcal/mol
Barrier: 38 kcal/mol

Reactant: O.O=[N+]([O-])CCl
Product: [O-][N+](O)(O)CCl
Reaction energy: 34 kcal/mol
Barrier: 50 kcal/mol

Reactant: O.O=[N+]([O-])CCl
Product: O=NO.OCCl
Reaction energy: -2 kcal/mol
Barrier: 65 kcal/mol